Computed reactions, easiest found (electronic energies, gas phase; reactants and products apart; closed-shell steps only)

Start: C/C(=C/c1ccncc1)CF
1. C[C@@H]1[C@@H](F)[C@@H]1c1ccncc1; barrier 74.7 ± 0.8 kcal/mol, energy change +9.6 ± 0.8 kcal/mol
Start: C=C/C=C/F.NN
1. NNC/C=C\CF; barrier 38.1 ± 0.5 kcal/mol, energy change -14.7 ± 0.5 kcal/mol
2. C=CC(CF)NN; barrier 54.3 ± 0.5 kcal/mol, energy change -17.9 ± 0.5 kcal/mol
Start: C/C=C/COC.c1cc[nH]c1
1. COC[C@@H]1[C@@H](C)[C@H]2C=C[C@@H]1N2; barrier 30.2 ± 0.8 kcal/mol, energy change -5.2 ± 0.8 kcal/mol
2. CC[C@@H](COC)[C@H]1C=CN=C1; barrier 50.4 ± 0.8 kcal/mol, energy change -5.7 ± 0.8 kcal/mol
3. C=C[C@@H](COC)[C@@H]1C=CNC1; barrier 50.9 ± 0.8 kcal/mol, energy change +4.0 ± 0.8 kcal/mol
4. CC[C@@H](COC)[C@@H]1C=CN=C1; barrier 52.3 ± 0.8 kcal/mol, energy change -6.2 ± 0.8 kcal/mol
5. C/C=C(/COC)C1C=CCN1; barrier 62.2 ± 0.8 kcal/mol, energy change +4.5 ± 0.8 kcal/mol
Start: C/C=C\C.O
1. CCC(C)O; barrier 57.9 ± 0.2 kcal/mol, energy change -13.9 ± 0.2 kcal/mol
2. C/C=C(\C)O.[H][H]; barrier 102.1 ± 0.3 kcal/mol, energy change +17.8 ± 0.2 kcal/mol
3. C.C/C=C\O; barrier 108.5 ± 0.3 kcal/mol, energy change +5.5 ± 0.2 kcal/mol
4. C=CC.CO; barrier 118.2 ± 0.2 kcal/mol, energy change +15.5 ± 0.2 kcal/mol
Start: CN/C(N)=C(\C)S
1. C[NH2+]/C([NH-])=C(\C)S; barrier 50.0 ± 0.5 kcal/mol, energy change +38.5 ± 0.5 kcal/mol
2. C[N-]/C([NH3+])=C(\C)S; barrier 50.8 ± 0.5 kcal/mol, energy change +40.2 ± 0.5 kcal/mol
Start: C=C(C)N.F
1. CC(C)(N)F; barrier 23.7 ± 0.4 kcal/mol, energy change -20.4 ± 0.3 kcal/mol
2. C=C(C)F.N; barrier 49.7 ± 0.4 kcal/mol, energy change +5.3 ± 0.3 kcal/mol
3. CC(N)CF; barrier 58.0 ± 0.3 kcal/mol, energy change -7.2 ± 0.3 kcal/mol
4. C.C=C=N.F; barrier 80.3 ± 0.4 kcal/mol, energy change +27.1 ± 0.3 kcal/mol
Start: COC/C(C)=C/CN
1. C=C(C)CCN.C=O; barrier 49.2 ± 0.6 kcal/mol, energy change +8.1 ± 0.6 kcal/mol
2. C=CC(=C)COC.N; barrier 53.1 ± 0.6 kcal/mol, energy change +12.3 ± 0.6 kcal/mol
3. C=C/C(C)=C/OC.N; barrier 75.5 ± 0.6 kcal/mol, energy change +6.7 ± 0.6 kcal/mol
4. COC[C@@H](C)[C@@H]1CN1; barrier 80.8 ± 0.6 kcal/mol, energy change +9.2 ± 0.6 kcal/mol
Start: C=C(C)[N+](=O)[O-]
1. CC1=[N+]([O-])OC1; barrier 51.9 ± 0.4 kcal/mol, energy change +19.7 ± 0.4 kcal/mol
2. C=C(C)ON=O; barrier 58.1 ± 0.5 kcal/mol, energy change +1.2 ± 0.4 kcal/mol
3. C#CC.O=NO; barrier 58.1 ± 0.4 kcal/mol, energy change +30.4 ± 0.4 kcal/mol
4. C=C=C.O=NO; barrier 58.8 ± 0.5 kcal/mol, energy change +31.8 ± 0.4 kcal/mol